Loss of ethane: 10 computed examples (gas phase, electronic energies; products apart; closed-shell steps only; from a machine-learned potential)

reaction energy in eV
- CCC(C)/C=C(/C)S → C/C=C\C(C)=S.CC: +0.92 ± 0.02
- CCC(O)(O)C(C)[SiH3] → CC.CC([SiH3])C(=O)O: -0.14 ± 0.02
- CCC/C=N\C(C)(F)CC → CC.CC/C=C/N=C(/C)F: +0.63 ± 0.03
- CCC1(S)N=C(O)CO1 → CC.OC1=NC(=S)OC1: +0.46 ± 0.03
- C=CC(O)(C=C)CC → C=CC(=O)C=C.CC: +0.36 ± 0.01
- CCC(C)(O)CCl → CC.CC(=O)CCl: +0.61 ± 0.02
- CCC(=C=C(C)N)CO → CC.CC(=N)C#CCO: +0.94 ± 0.03
- CCC(F)(NN)C(C)=S → CC.CC(=S)/C(F)=N/N: +0.43 ± 0.03
- C/C=C/NC(C)CC → C/C=N\C=C\C.CC: +0.81 ± 0.02
- C=C(NN)C(N)(F)CC → C=C(NN)C(=N)F.CC: +0.79 ± 0.03